Calculated reactions, lowest barriers found (gas phase, no zero-point energy; products apart; closed-shell steps only; machine-learned potential)

CN1CC(F)N1
* C=NC.N=CF, activation energy 203 ± 9 kJ/mol, ΔE -51 ± 2 kJ/mol
* CN1CC=N1.F, activation energy 206 ± 2 kJ/mol, ΔE 44 ± 2 kJ/mol
* CN1C=CN1.F, activation energy 206 ± 2 kJ/mol, ΔE 82 ± 2 kJ/mol

CC(=O)C/C(CF)=N\N
* C[C@]1(O)C[C@@]1(CF)N=N, activation energy 146 ± 3 kJ/mol, ΔE 118 ± 3 kJ/mol
* C=C(CF)N=N.CC=O, activation energy 278 ± 3 kJ/mol, ΔE 162 ± 3 kJ/mol
* C=C(O)C/C(CF)=N\N, activation energy 295 ± 3 kJ/mol, ΔE 49 ± 3 kJ/mol
* C.O=C1CC(CF)=NN1, activation energy 315 ± 3 kJ/mol, ΔE -26 ± 3 kJ/mol

CN(C)N(C)C=N
* C/N=C\N.C=NC, activation energy 208 ± 2 kJ/mol, ΔE -18 ± 2 kJ/mol
* CN([C-]=N)[NH+](C)C, activation energy 238 ± 2 kJ/mol, ΔE 237 ± 2 kJ/mol
* CN/C=N/N(C)C, activation energy 293 ± 2 kJ/mol, ΔE -14 ± 2 kJ/mol
* C=NC=N.CNC, activation energy 301 ± 2 kJ/mol, ΔE 16 ± 2 kJ/mol

NC(S)OC=O
* NC=S.O=CO, activation energy 75 ± 2 kJ/mol, ΔE 1 ± 2 kJ/mol
* N=CS.O=CO, activation energy 86 ± 2 kJ/mol, ΔE 47 ± 2 kJ/mol
* NC=O.O=CS, activation energy 163 ± 2 kJ/mol, ΔE 18 ± 2 kJ/mol

CNC(=O)[B-]1(C)C[NH2+]1
* C/N=C(/O)[B-]1(C)C[NH2+]1, activation energy 183 ± 2 kJ/mol, ΔE 65 ± 2 kJ/mol
* CNB(C)C(=O)NC, activation energy 228 ± 2 kJ/mol, ΔE -93 ± 2 kJ/mol
* COC(=N)[B-]1(C)C[NH2+]1, activation energy 301 ± 2 kJ/mol, ΔE 74 ± 2 kJ/mol
* CNC1(O)C2[NH2+][B-]21C, activation energy 323 ± 2 kJ/mol, ΔE 210 ± 2 kJ/mol

N[C@H]1OC[C@@H](O)C1=O
* [NH2+]=C1OC[C@@H](O)[C@H]1[O-], activation energy 156 ± 2 kJ/mol, ΔE 77 ± 2 kJ/mol
* N=CC(=O)C(O)CO, activation energy 251 ± 2 kJ/mol, ΔE 25 ± 2 kJ/mol
* O[C@@H]1CO[C@@H]2N[C@@]21O, activation energy 263 ± 2 kJ/mol, ΔE 89 ± 2 kJ/mol
* N/C=C(\O)C(O)C=O, activation energy 319 ± 9 kJ/mol, ΔE 16 ± 2 kJ/mol
* NC1OC=CC1=O.O, activation energy 322 ± 2 kJ/mol, ΔE 4 ± 2 kJ/mol

C=CC(C#CN)SC
* C=CC=C=CN.C=S, activation energy 167 ± 2 kJ/mol, ΔE 84 ± 2 kJ/mol
* CS[C@H]1C(=C=N)[C@H]1C, activation energy 216 ± 2 kJ/mol, ΔE 4 ± 2 kJ/mol
* CS[C@H]1[C@@H]2C[C@@]21[C]N, activation energy 227 ± 2 kJ/mol, ΔE 134 ± 2 kJ/mol
* C=C/C(=C\[C]N)SC, activation energy 250 ± 2 kJ/mol, ΔE 37 ± 2 kJ/mol
* CSC1(C#CN)CC1, activation energy 255 ± 2 kJ/mol, ΔE 12 ± 2 kJ/mol
* CS[C@H]1C2=C(N)C[C@H]21, activation energy 262 ± 9 kJ/mol, ΔE 128 ± 2 kJ/mol
* C#C.CSC=C=CN, activation energy 291 ± 2 kJ/mol, ΔE 138 ± 2 kJ/mol
* C=CC(C=C=N)SC, activation energy 311 ± 2 kJ/mol, ΔE -52 ± 2 kJ/mol

CC[C@H](C)OC[C@H](C)[SiH3]
* C=CC.CCC(C)O[SiH3], activation energy 163 ± 3 kJ/mol, ΔE -36 ± 3 kJ/mol
* C=C[SiH3].CCC(C)OC, activation energy 348 ± 3 kJ/mol, ΔE 109 ± 3 kJ/mol
* CC=[SiH2].CCC(C)OC, activation energy 378 ± 9 kJ/mol, ΔE 184 ± 3 kJ/mol
* CC(C)COCC(C)[SiH3], activation energy 554 ± 3 kJ/mol, ΔE 3 ± 3 kJ/mol

CNOC(C)(SN)C(C)=O
* CC(=O)C(C)=O.CNSN, activation energy 189 ± 9 kJ/mol, ΔE -89 ± 3 kJ/mol
* C=N.CC(=O)C(C)(O)SN, activation energy 253 ± 3 kJ/mol, ΔE -81 ± 3 kJ/mol
* CNO[C@]1(C)SN[C@@]1(C)O, activation energy 324 ± 3 kJ/mol, ΔE 46 ± 3 kJ/mol

CCC(F)(CF)C(=S)Cl
* C=C.FC/C(F)=C(\S)Cl, activation energy 222 ± 3 kJ/mol, ΔE 149 ± 3 kJ/mol
* C/C=C(\CF)C(=S)Cl.F, activation energy 274 ± 3 kJ/mol, ΔE 42 ± 3 kJ/mol
* CC/C(=C\F)C(=S)Cl.F, activation energy 283 ± 3 kJ/mol, ΔE 33 ± 3 kJ/mol
* Cl.FCC1(F)CCC1=S, activation energy 322 ± 3 kJ/mol, ΔE 84 ± 3 kJ/mol
* CCC(F)(Cl)C(=S)CF, activation energy 400 ± 3 kJ/mol, ΔE 15 ± 3 kJ/mol

BCC(C)CCl
* BCl.CC1CC1, activation energy 174 ± 2 kJ/mol, ΔE 30 ± 2 kJ/mol
* CC(C)CBCl, activation energy 229 ± 2 kJ/mol, ΔE -144 ± 2 kJ/mol
* BCCC(C)Cl, activation energy 292 ± 2 kJ/mol, ΔE 10 ± 2 kJ/mol
* B[C@H]1C[C@@H]1C.Cl, activation energy 302 ± 2 kJ/mol, ΔE 95 ± 2 kJ/mol
* BCC(Cl)CC, activation energy 314 ± 2 kJ/mol, ΔE 9 ± 2 kJ/mol
* B/C=C/C.CCl, activation energy 390 ± 9 kJ/mol, ΔE 102 ± 2 kJ/mol

FC1([O+]2[BH2-]C=NC2)CCCC1
* FC1CCCC1.[BH2-]1C=NC=[O+]1, activation energy 293 ± 3 kJ/mol, ΔE -2 ± 3 kJ/mol
* [BH2-]=C=[NH+]COC1(F)CCCC1, activation energy 355 ± 3 kJ/mol, ΔE 109 ± 3 kJ/mol